Ring closure (ring of 6), calculated (gas phase, electronic energies; closed-shell steps only; from a machine-learned potential)

barrier, reaction energy in kJ/mol
C=C/C=C(\C=C/C)/C=N/O | CC1C=C(/C=N/O)C=CC1 | 118 ± 3 | -103 ± 3
C=C(C)/C=C(/F)C#N | CC1=CC(F)=C=NC1 | 233 ± 9 | 200 ± 3
C=C=C(C)/N=C(/[SiH3])C(C)=N | C=C1NC(C)=C([SiH3])N=C1C | 66 ± 3 | -196 ± 3
C=N/C=C(\C(=C)C)C(C)O | CC1=C(C(C)O)C=NCC1 | 112 ± 3 | -96 ± 3
C=C(O)C(C)=C=C=CON | CC1=C(O)CC(ON)C#C1 | 192 ± 3 | 78 ± 3